[R]CCl with N,N-dimethylvinylamine (addition): calculated barriers for 6 substituents R (electronic energies, gas phase; relative to separate molecules; closed-shell steps only; lowest routes found; from a machine-learned potential, ±0.6 kcal/mol)

R = ethyl: C=CN(C)C.CCCCl → CC[C@@H](Cl)[C@@H](C)N(C)C

barrier relative to R = H, reaction energy (kcal/mol)
R = methylthio, -13.1, -19.1
R = dimethylphosphino, -6.2, -17.0
R = H, 0.0, -19.6
R = cyclopropyl, +1.6, -19.1
R = methyl, +3.0, -19.5
R = ethyl, +4.7, -18.6
(R = H: 59.9 kcal/mol)